Easiest reactions found, calculated (electronic energies, gas phase; reactants and products apart; closed-shell steps only)

Reactions of C=CC(=N)C=C.CC(F)OCF
* C=C/C(=C/C)N[C@@H](F)O[C@H](C)F, Ea = 56.7 ± 2.2 kcal/mol, ΔE -24.4 ± 0.8 kcal/mol  (addition)

Reactions of C/N=C1\N[SiH2]CC1(C)OCl
* C/N=C1\N[SiH2]C=C1C.OCl, Ea = 52.0 ± 0.7 kcal/mol, ΔE 13.0 ± 0.7 kcal/mol
* C/N=C1\N[SiH2]C=C(C)O1.Cl, Ea = 55.2 ± 2.2 kcal/mol, ΔE -25.6 ± 0.7 kcal/mol  (loss of hydrogen chloride)
* C=NC(=N)C(C)(C[SiH3])OCl, Ea = 85.4 ± 0.7 kcal/mol, ΔE 42.2 ± 0.7 kcal/mol

Reactions of C=CC(=N)C(=O)P
* C=CC(=N)C(O)=P, Ea = 49.5 ± 0.5 kcal/mol, ΔE 7.4 ± 0.5 kcal/mol  ([1,3] hydrogen shift)
* C=CC1=NC1(O)P, Ea = 57.2 ± 2.1 kcal/mol, ΔE 27.8 ± 0.5 kcal/mol
* C=CC#N.P.[C-]#[O+], Ea = 57.7 ± 0.5 kcal/mol, ΔE 9.9 ± 0.5 kcal/mol
* C=CC#N.O=CP, Ea = 93.8 ± 2.1 kcal/mol, ΔE 13.0 ± 0.5 kcal/mol

Reactions of CC(C)COC(O)(P)Cl
* CC(C)COC(=O)P.Cl, Ea = 16.4 ± 0.6 kcal/mol, ΔE -7.7 ± 0.6 kcal/mol  (loss of hydrogen chloride)
* CC(C)COC(O)=P.Cl, Ea = 24.3 ± 0.6 kcal/mol, ΔE 8.6 ± 0.6 kcal/mol  (loss of hydrogen chloride)
* CC(C)CO.O=C(P)Cl, Ea = 42.4 ± 0.6 kcal/mol, ΔE 4.9 ± 0.6 kcal/mol
* CC(C)CO.OC(=P)Cl, Ea = 56.4 ± 0.6 kcal/mol, ΔE 20.3 ± 0.6 kcal/mol
* CC(C)COC(=P)Cl.O, Ea = 58.6 ± 0.6 kcal/mol, ΔE 16.6 ± 0.6 kcal/mol  (loss of water)

Reactions of N=C(F)CCO.O=C1NC(O)O1
* N[C@@](F)(CCO)O[C@@H]1NC(=O)O1, Ea = 37.8 ± 0.8 kcal/mol, ΔE -15.1 ± 0.8 kcal/mol  (addition)

Reactions of CCN(C)[C@@H](Cl)[C@@H](C)Cl
* C=CC(Cl)N(C)CC.Cl, Ea = 62.0 ± 0.6 kcal/mol, ΔE 20.4 ± 0.6 kcal/mol  (loss of hydrogen chloride)
* C=C.CN[C@@H](Cl)[C@@H](C)Cl, Ea = 78.7 ± 0.6 kcal/mol, ΔE 20.2 ± 0.6 kcal/mol  (loss of ethylene)

Reactions of CNC1(C)CCCC1=S
* C/N=C(\C)CCCC=S, Ea = 62.8 ± 0.6 kcal/mol, ΔE 14.5 ± 0.6 kcal/mol
* C/N=C1\CCCC(S)C1, Ea = 65.4 ± 0.6 kcal/mol, ΔE -3.9 ± 0.6 kcal/mol
* C=CCC(C)(C=S)NC, Ea = 72.8 ± 0.6 kcal/mol, ΔE 23.7 ± 0.6 kcal/mol
* C/N=C(/C)CCCC=S, Ea = 94.5 ± 0.7 kcal/mol, ΔE 16.1 ± 0.6 kcal/mol
* CCCC(=S)/C(C)=N/C, Ea = 103.2 ± 0.6 kcal/mol, ΔE 9.4 ± 0.6 kcal/mol

Reactions of O[C@@H]1C[C@@H]2C[C@@]1(O)[C@H]2O
* C[C@H]1C[C@@H](O)C(=O)[C@H]1O, Ea = 69.0 ± 0.4 kcal/mol, ΔE -20.3 ± 0.4 kcal/mol
* O=C1C[C@H](CO)C[C@H]1O, Ea = 75.1 ± 0.4 kcal/mol, ΔE -18.4 ± 0.4 kcal/mol
* C[C@@H]1C[C@](O)(C=O)[C@H]1O, Ea = 83.3 ± 0.4 kcal/mol, ΔE -3.5 ± 0.4 kcal/mol
* O=C1C[C@@H](CCO)[C@@H]1O, Ea = 85.0 ± 0.4 kcal/mol, ΔE -0.8 ± 0.4 kcal/mol